Computed reactions and barriers (electronic energies, gas phase; products apart)

reactant: C[CH2:1][C:2]1([Cl:3])CO1
product: C/[CH:1]=[C:2]1/CO1.[ClH:3]
bonds: broken C1-H4, C2-Cl3; formed Cl3-H4
reaction energy: 27.6 ± 0.4 kcal/mol
barrier: 52.0 ± 0.4 kcal/mol

reactant: CC[C:1]1(Cl)[CH2:2][O:3]1
product: CC[CH:1](Cl)[CH:2]=[O:3]
bonds: broken C1-O3, C2-H4; formed C1-H4
reaction energy: -18.5 ± 0.4 kcal/mol
barrier: 56.6 ± 2.0 kcal/mol

reactant: CC[C:1]1(Cl)O[CH2:2]1
product: CC/[C:1](Cl)=[O+]\[CH2-:2]
bonds: broken C1-C2
reaction energy: 48.1 ± 0.4 kcal/mol
barrier: 59.5 ± 2.0 kcal/mol

reactant: C[CH2:1][C:2]1(Cl)[CH2:3][O:4]1
product: C[CH2:1][CH2:3][C:2](Cl)=[O:4]
bonds: broken C1-C2, C3-O4; formed C1-C3
reaction energy: -31.1 ± 0.4 kcal/mol
barrier: 62.5 ± 2.1 kcal/mol

reactant: C[CH2:1][C:2]1(Cl)C[O:3]1
product: C/[CH:1]=[C:2](\Cl)C[OH:3]
bonds: broken C1-H4, C2-O3; formed O3-H4
reaction energy: -10.0 ± 0.4 kcal/mol
barrier: 64.2 ± 0.4 kcal/mol

reactant: C[CH2:1][C:2]1(Cl)C[O:3]1
product: C/[CH:1]=[C:2](/Cl)C[OH:3]
bonds: broken C1-H4, C2-O3; formed O3-H4
reaction energy: -8.3 ± 0.4 kcal/mol
barrier: 66.4 ± 0.5 kcal/mol